Loss of carbon dioxide, calculated (electronic energies, gas phase; products apart; closed-shell steps only; ±2 kJ/mol)

(barrier, reaction energy; kJ/mol)
B[C@@H]1CC=C[C@@]1(C)C(=O)O>>BC1CCC=C1C.O=C=O  192  -28
C#C/C(=C\SN)C(=O)O>>C#C/C=C\SN.O=C=O  285  -12
N#COC(=O)F>>O=C=O.[C-]#[N+]F  422  257
O=C(O)C(Br)CO>>O=C=O.OCCBr  324  -28
N#COC(=O)F>>N#CF.O=C=O  269  -42
B[C@@H]1CC=C[C@@]1(C)C(=O)O>>B[C@@H]1CC=C[C@@H]1C.O=C=O  314  -13